Computed reactions, easiest found (gas phase, electronic energies; products apart; machine-learned potential)

**C=CC(N)(O)CN=C**
1. C=NCC/C=C(\N)O; barrier 33 ± 1 kcal/mol, ΔE -3 ± 1 kcal/mol  ([3,3] sigmatropic shift)
2. C=CC(=O)CN=C.N; barrier 39 ± 1 kcal/mol, ΔE 10 ± 1 kcal/mol  (loss of ammonia)
3. C=CC1(N)CNCO1; barrier 48 ± 1 kcal/mol, ΔE -7 ± 1 kcal/mol
4. C=CC(N)=O.C=NC; barrier 49 ± 1 kcal/mol, ΔE 1 ± 1 kcal/mol
5. C=CC(=N)O.C=NC; barrier 54 ± 1 kcal/mol, ΔE 11 ± 1 kcal/mol
6. C=CC(=N)CN=C.O; barrier 55 ± 1 kcal/mol, ΔE 13 ± 1 kcal/mol  (loss of water)
7. C=CC1(O)CNCN1; barrier 60 ± 1 kcal/mol, ΔE -5 ± 1 kcal/mol

---

**CSCC(=O)P**
1. C=C(O)P.C=S; barrier 49 ± 1 kcal/mol, ΔE 37 ± 1 kcal/mol
2. CSCC(O)=P; barrier 51 ± 1 kcal/mol, ΔE 5 ± 1 kcal/mol  ([1,3] hydrogen shift)
3. CSC(P)C=O; barrier 62 ± 1 kcal/mol, ΔE 3 ± 1 kcal/mol
4. CSCC1OP1; barrier 67 ± 2 kcal/mol, ΔE 8 ± 1 kcal/mol
5. CS/C=C(/O)P; barrier 69 ± 1 kcal/mol, ΔE 11 ± 1 kcal/mol  ([1,3] hydrogen shift)
6. CSC.O=C=P; barrier 77 ± 1 kcal/mol, ΔE 12 ± 1 kcal/mol
7. OC1(P)CSC1; barrier 89 ± 1 kcal/mol, ΔE 11 ± 1 kcal/mol